Isomers, calculated energies in kcal/mol (gas phase, electronic energies; best shapes found; ±0.5 kcal/mol)

C=C/C=C/C=C\Br  0.0
C=C/C=C\C=C/Br  1.5
Br/C=C\C1C=CC1  16.4
Br[C@@H]1[C@H]2C[C@@H]3[C@H]2[C@H]13  25.6